Loss of water, calculated (gas phase, no zero-point energy; products apart; closed-shell steps only)

(barrier, reaction energy; eV)
C=COC(C)C(O)(O)NC → C=COC(C)/C(O)=N\C.O: 2.33 ± 0.03, 0.43 ± 0.03
COC(O)CSC → CO/C=C/SC.O: 2.89 ± 0.02, 0.76 ± 0.02
COC(O)(CC#N)C(F)(F)F → CO/C(=C\C#N)C(F)(F)F.O: 2.99 ± 0.03, 0.74 ± 0.03
COC(O)CCCO → C=CCC(O)OC.O: 3.07 ± 0.01, 0.46 ± 0.01
C=C(C)CC(O)(CCl)OC → C=C(C)C/C(=C\Cl)OC.O: 3.07 ± 0.03, 0.88 ± 0.03
CC[C@]1(O)SCO[C@]1(C)C#N → C/C=C1\SCOC1(C)C#N.O: 3.11 ± 0.03, 0.60 ± 0.03
COC(O)COC(F)(F)F → CO/C=C\OC(F)(F)F.O: 3.14 ± 0.03, 0.96 ± 0.03
C#CCC(O)(CC(C)=O)OC → C#C/C=C(\CC(C)=O)OC.O: 3.23 ± 0.02, 0.75 ± 0.02
COC(C)(O)Cl → C=C(Cl)OC.O: 3.25 ± 0.02, 1.03 ± 0.02